Isomers, calculated energies in kcal/mol (gas phase, electronic energies; best shapes found; from a machine-learned potential, ±0.5 kcal/mol)

isomer,energy
C/C=C/C#CCN,0.0
CCC=C=C=CN,5.5
NCC#CC1CC1,9.8
C(=C1/CN1)/C1CC1,19.2
[NH3+]CC#C[C-]1CC1,78.4

isomer,energy
CC1CC(C)(C)C[SiH2]1,0.0
C=C(C)C[SiH](C)CC,3.4
C=C(C)C[SiH2]C(C)C,14.9
CC(C)[SiH]1CC1(C)C,26.0